Calculated reactions, lowest barriers found (gas phase, no zero-point energy; reactants and products apart; ±0.6 kcal/mol)

# C/C([SiH3])=C(/C=O)C(C)C
→ CC(C)C1=CO[SiH2]C1C: Ea = 31.1 kcal/mol; energy change -35.0 kcal/mol
→ CC(=[SiH2])/C(=C\O)C(C)C: Ea = 41.6 kcal/mol; energy change +27.4 kcal/mol  ([1,5] hydrogen shift)
→ C.C=C([SiH3])/C(C=O)=C/C: Ea = 79.2 kcal/mol; energy change +19.2 kcal/mol  (loss of methane)
→ CC([SiH3])=C=C=O.CCC: Ea = 94.3 kcal/mol; energy change +38.3 kcal/mol

* * *

# CS/C=C/CO.O[C@@H]1C[C@]1(O)S
→ CS[C@@H](CCO)O[C@]1(S)C[C@H]1O: Ea = 48.6 kcal/mol; energy change -14.5 kcal/mol  (addition)